Loss of water, calculated barrier and reaction energy (electronic energies, gas phase; products apart; closed-shell steps only; ±0.6 kcal/mol)

(barrier, reaction energy; kcal/mol)
C[C@H](O)NO[C@@H](C)S>>C/C=N\OC(C)S.O  58  7
C[C@@H](O)[C@](N)(O)Cl>>CC(O)C(=N)Cl.O  63  14
C[C@@]1(Br)CNC(=O)[C@@]1(N)O>>CC1(Br)CNC(=O)C1=N.O  64  15
OC1=NCCCN(O)C1>>O.OC1=NCCC=NC1  64  -23
CN(O)CCCN>>C/N=C\CCN.O  68  -18
CC1=C(N)[C@@H]1[C@H](C)O>>C/C=C1C(C)=C\1N.O  84  14
CCNC(C)(O)CO>>CC/N=C(/C)CO.O  63  17
C=C(C=N)[C@@](N)(F)[C@@H](O)CC>>C=C(C=N)C(N)(F)/C=C/C.O  81  15
C=COC(N)N(C)O>>C=COC(N)N=C.O  64  -19
CCC(C)(C)CC(O)CNC>>CCC(C)(C)/C=C/CNC.O  73  14
C#C[C@@H](Br)[C@@](C)(O)NC>>C#C/C(Br)=C(\C)NC.O  50  8
C[C@@H]1C[C@H](O)N=C1C#CF>>CC1C=CN=C1C#CF.O  70  14
C=C(Br)[C@@H](CC)[C@@H](O)C[SiH3]>>C=C(Br)/C(=C/C[SiH3])CC.O  71  10
COC#C[C@@H]1P[C@H]1O>>COC#CC1=[PH]=C1.O  72  23
C/C(O)=C(\S)CC(C)P>>C=C=C(S)CC(C)P.O  84  32
CC(C)(CNCO)C(S)Br>>C[C@@]1([C@@H](S)Br)CCNC1.O  76  1
C=CC(=O)N[C@@]1(O)C[C@H]1C>>C=CC(=O)/N=C1\CC1C.O  63  34